Easiest reactions found, calculated (gas phase, no zero-point energy; reactants and products apart; closed-shell steps only; from a machine-learned potential)

reaction, barrier, reaction energy (eV)
C=CC1=CN1.ON[C@@H]1C[C@@H]1Br>>C=CC1=NC1.ON[C@@H]1C[C@@H]1Br,1.57 ± 0.09,-1.40 ± 0.03
C=CC1=CN1.ON[C@@H]1C[C@@H]1Br>>C=C[C@@]1([C@]2(Br)C[C@H]2NO)CN1,1.68 ± 0.09,-2.68 ± 0.03
C/C=C(\C)C1CN1CCN>>CC/C(C)=C\C/N=C\CN,1.54 ± 0.03,-0.41 ± 0.03
C/C=C(\C)C1CN1CCN>>CC1=CCN(CCN)C1C,2.38 ± 0.09,-0.97 ± 0.03
C/C=C(\C)C1CN1CCN>>C=CN1CC1/C(C)=C/C.N,3.19 ± 0.03,0.57 ± 0.03
N=CC(Cl)=C=C=O>>O=C1NC2C(Cl)=C12,2.18 ± 0.02,2.14 ± 0.02
N=CC(Cl)=C=C=O>>O=C=C1NC=C1Cl,2.44 ± 0.09,0.79 ± 0.02
N=CC(Cl)=C=C=O>>O=C=C1[C@@H]2N[C@]12Cl,2.88 ± 0.02,2.20 ± 0.02
N=CC(Cl)=C=C=O>>O=C1[C]NC=C1Cl,2.99 ± 0.02,0.70 ± 0.02
N=CC(Cl)=C=C=O>>OC1=C=C(Cl)C=N1,3.06 ± 0.02,1.60 ± 0.09
C/C=C1\CC1=N.CC1CC=NN1>>C/C=C1\C[C@@]1(N)[C@H]1C[C@@H](C)N=N1,1.38 ± 0.04,-1.34 ± 0.04
NCC(N)(O)CON>>N.NCC(=O)CON,1.73 ± 0.02,0.48 ± 0.02
NCC(N)(O)CON>>N=C(CN)CON.O,2.31 ± 0.02,0.67 ± 0.02
NCC(N)(O)CON>>CON.NCC(N)=O,3.55 ± 0.02,0.04 ± 0.02
OC1=[O+]C(Br)[SiH-]C1>>O=C(O)C/[SiH]=C/Br,0.34 ± 0.02,-1.20 ± 0.02
C1OP[C@@H]2O[C@H]12.NC(O)CN=O>>NC(O)C[NH+]([O-])P1OCC2OC21,0.76 ± 0.09,-1.29 ± 0.04
C=C(CBr)C(C)N>>CC(N)C1(Br)CC1,2.57 ± 0.09,0.26 ± 0.02
C=C(CBr)C(C)N>>C=CC(=C)CBr.N,3.26 ± 0.02,0.61 ± 0.02
C=C(CBr)C(C)N>>C[C@@H]1N[C@@]1(C)CBr,3.27 ± 0.02,0.32 ± 0.02
C=C(CBr)C(C)N>>C[C@@H]1N[C@]1(C)CBr,3.38 ± 0.02,0.28 ± 0.02
C=C(CBr)C(C)N>>C[C@@H]1C[C@]1(N)CBr,3.92 ± 0.02,0.18 ± 0.02
C=C(CBr)C(C)N>>C=CCBr.CC=N,4.02 ± 0.02,0.89 ± 0.02
C=C(CBr)C(C)N>>C=C(CBr)C(C)=N.[H][H],4.58 ± 0.02,1.12 ± 0.02
C=CCNCS.CC1C=NC1>>C[C@@H]1C=N[C@@H]1[C@@H](C)CNCS,1.47 ± 0.03,-1.11 ± 0.03
C=CCNCS.CC1C=NC1>>C[C@@H](CNCS)C[C@@H]1C=NC1,4.02 ± 0.04,-1.03 ± 0.03
ClCC1=CCC1=C=CBr>>C=CC(=C=C=CBr)CCl,1.54 ± 0.03,-0.07 ± 0.03
ClCC1=CCC1=C=CBr>>ClC=C=CCC#CCBr,2.42 ± 0.03,0.38 ± 0.03
ClCC1=CCC1=C=CBr>>C=C1C=CC1=C=CBr.Cl,2.72 ± 0.03,0.78 ± 0.03
ClCC1=CCC1=C=CBr>>ClCC1=C[C@@H]2/C(=C/Br)[C@H]12,3.39 ± 0.09,0.70 ± 0.03
C=CCC(=O)Cl.N/C(=C\P)CF>>C=CCC=O.N/C(=C\PCl)CF,1.24 ± 0.04,-0.34 ± 0.04
C=C1[C@@H](OC)NO[C@@]1(Cl)Br>>COC1NOC(Cl)=C1CBr,1.40 ± 0.03,-0.27 ± 0.03
C=C1[C@@H](OC)NO[C@@]1(Cl)Br>>C=O.CC1=CNOC1(Cl)Br,1.90 ± 0.03,0.22 ± 0.03
C=C1[C@@H](OC)NO[C@@]1(Cl)Br>>C=C1C=NOC1(Cl)Br.CO,2.35 ± 0.03,0.16 ± 0.03
C=C1[C@@H](OC)NO[C@@]1(Cl)Br>>C=C(C(=O)Br)C(NCl)OC,2.43 ± 0.09,-0.91 ± 0.03
C=C1[C@@H](OC)NO[C@@]1(Cl)Br>>CO[C@H]1N2O[C@@](Cl)(Br)[C@]12C,3.79 ± 0.03,0.88 ± 0.03